Isomers by computed energy, kcal/mol (electronic energies, gas phase; best shapes found; ±0.6 kcal/mol)

CCCC(=O)NC=N < NC1CCCC(O)=N1 < CCCC(=O)/N=C/N < CC/C=C(O)/N=C/N < CC/C=C(\[O-])NC=[NH2+] < CCC1O/C1=N/CN
0.0, 1.2, 2.9, 20.1, 29.4, 50.7

---

CC(C)(O)[C@@H]1P[C@@H]1S < CC(C)(O)C(P)C=S < CC(C)(O)/C(P)=C/S
0.0, 0.9, 2.3

---

O=C1CP(F)C1 < C=C1COP1F < OCC1=P(F)=C1 < C=C1OCP1F < FP1CC12CO2
0.0, 5.2, 25.5, 26.8, 43.0

---

C=C/C(S)=N/OC/C=N/C < C=C/C(=N/O)SCC1CN1 < C=C/C(S)=N/OCC1CN1 < C=CC(=S)NOCC1CN1
0.0, 7.3, 10.3, 14.5

---

N=COC(=O)C(=O)O < O=C1OCNOC1=O < O=C1OCN2OC12O
0.0, 37.9, 48.1

---

CS/C(C=O)=C(/O)[SiH3] < CS/C(=C/O)C(=O)[SiH3] < CS/C(=C/O)C(O)=[SiH2]
0.0, 1.6, 32.5

---

CC[C@@H](S)[C@H]1CCCSC1 < CCC/C(=C\S)C(S)CC < C/C=C/[C@@H](CS)[C@H](S)CC < CCC[C@@H](C=S)[C@H](S)CC
0.0, 16.3, 17.4, 17.7

---

C/C(F)=N/C#N < N#C/N=C/CF < N#CN1CC1F < N=C1[C@@H]2[C@@H](F)N12
0.0, 15.8, 29.6, 55.6

---

C/C=C(C)\C(=C\O)NN=O < C/C=C(C)/C(=C\O)NN=O < CC(=C=CO)C(C)ON=N
0.0, 2.7, 19.3

---

C=C1CNCC1=C < C=NCCC#CC < C=C=C(C)CN=C
0.0, 22.2, 24.1